Loss of hydrogen bromide: 6 computed examples (gas phase, no zero-point energy; products apart; closed-shell steps only; machine-learned potential)

barrier, reaction energy in kJ/mol
OC1(Br)NOC=CO1 | Br.O=C1NOC=CO1 | 102 ± 2 | -9 ± 3
C/N=C/NCC(C)Br | Br.C/C=C/N/C=N/C | 229 ± 2 | +95 ± 2
CC1(C)[C@H](Br)C[C@]1(C)F | Br.CC1(C)C=CC1(C)F | 256 ± 3 | +116 ± 3
C[C@](F)(S)[C@@](C)(F)Br | Br.C=C(F)C(C)(F)S | 220 ± 2 | +93 ± 2
C[C@]1(C#N)C[C@@H]1Br | Br.CC1(C#N)C=C1 | 331 ± 9 | +179 ± 2
CCC(C)(Br)OC[SiH3] | Br.C=C(CC)OC[SiH3] | 123 ± 2 | +89 ± 2